Calculated reaction path (gas phase, electronic energies; machine-learned potential, ±0.02 eV)

C[C@H]1O[C@@H](N)CN1C → CC(N)N(C)CC=O

Reactant (Å):
C 0.9 0.1 2.1
C 0.1 0.7 1.0
O 0.9 1.0 -0.1
C 0.2 0.9 -1.3
N 0.8 -0.1 -2.2
C -1.2 0.5 -0.8
N -1.0 -0.2 0.5
C -0.6 -1.6 0.4
H 0.3 -0.1 3.0
H 1.5 -0.7 1.8
H 1.6 0.9 2.5
H -0.4 1.6 1.3
H 0.1 1.9 -1.7
H 1.7 0.2 -2.3
H 0.3 -0.0 -3.1
H -1.7 -0.2 -1.5
H -1.9 1.3 -0.7
H 0.3 -1.7 -0.2
H -1.4 -2.1 -0.1
H -0.5 -2.0 1.4

Transition state (Å), 2.05 eV above it:
C 1.2 -0.7 1.7
C 0.3 0.2 0.9
O 0.2 2.6 -0.4
C -0.1 1.6 -1.2
N 1.1 0.7 -1.1
C -1.3 0.7 -0.6
N -0.8 -0.2 0.4
C -1.1 -1.6 0.2
H 0.8 -0.9 2.7
H 1.4 -1.7 1.2
H 2.2 -0.3 1.8
H 0.5 1.3 1.0
H -0.3 1.8 -2.3
H 1.9 1.3 -1.1
H 1.2 -0.0 -1.9
H -1.8 0.1 -1.4
H -2.0 1.4 -0.2
H -0.5 -2.0 -0.6
H -2.2 -1.7 -0.0
H -0.9 -2.2 1.1

Product (Å), at +0.32 eV:
C 1.1 -1.1 1.6
C 0.6 0.1 0.8
O -0.6 2.9 -1.6
C -0.7 1.7 -1.5
N 1.5 0.4 -0.3
C -1.3 1.1 -0.2
N -0.8 -0.1 0.3
C -0.9 -1.3 -0.6
H 0.3 -1.4 2.4
H 1.2 -2.0 1.0
H 2.0 -0.9 2.1
H 0.5 1.0 1.4
H -0.4 1.0 -2.3
H 2.2 1.1 0.0
H 2.0 -0.4 -0.7
H -2.4 0.9 -0.5
H -1.3 1.9 0.6
H -0.3 -1.2 -1.5
H -2.0 -1.3 -0.9
H -0.7 -2.2 -0.0

Changing bonds at start, saddle and product (Å; atoms numbered as listed): C2–O3 1.45, 2.82, 3.89; C4–N5 1.46, 1.52, 2.79; C2–N5 3.34, 2.23, 1.47